Calculated relative energies of isomers, kcal/mol (gas phase, no zero-point energy; best shapes found; from a machine-learned potential, ±0.8 kcal/mol)

F/C=C1\CCCO1  0
C=C/C(=C\F)OC  17
COC1=CCC1F  20

C#C[C@@]1(N)CC[C@@H](SC)CO1  0
C=C=C(N)CCC(C=O)SC  2
C=C1N[C@@]12CC[C@@H](SC)CO2  8
C#C/C(N)=C\CC(CO)SC  10